[1,3] hydrogen shift: 4 computed examples (gas phase, electronic energies; closed-shell steps only; from a machine-learned potential, ±0.7 kcal/mol)

barrier, reaction energy in kcal/mol
CN(N)[C@@]12C[C@@H]1C=C(O)N2C | CN(N)C12CC1C=C([O-])[NH+]2C | 49.4 | 12.5
CNN(CPC=C=S)PN | CN[NH+](C/P=C\[C-]=S)PN | 50.9 | 31.9
C=C1NCC(Br)CC1=O | C=C1NCC(Br)C=C1O | 68.3 | 6.4
CC1=CC(=O)SC1C=S | CC1=C=C(O)SC1C=S | 76.6 | 59.4